Calculated reaction energies (electronic energies, gas phase; reactants and products apart; ±0.7 kcal/mol)

Reactant: C/C(BO)=C\N.CC1=NSCN1
Product: C[C@@]1([C@](C)(BO)C=N)NCSN1
Reaction energy: 1.3 kcal/mol

Reactant: C/C(BO)=C\N.CC1=NSCN1
Product: C/C=N/SCNB(O)/C(C)=C/N
Reaction energy: -28.4 kcal/mol

Reactant: C/C(BO)=C\N.CC1=NSCN1
Product: C/C(BO)=C\NC1(C)NCSN1
Reaction energy: -3.0 kcal/mol

Reactant: C/C(BO)=C\N.CC1=NSCN1
Product: CC1=NCSN1C(C)(BO)CN
Reaction energy: 3.8 kcal/mol

Reactant: C/C(BO)=C\N.CC1=NSCN1
Product: C/C(BO/C(C)=N\SCN)=C\N
Reaction energy: -1.2 kcal/mol

Reactant: C[C@@H]1C[C@@H]1/C(O)=C/OC=N
Product: C#N.C[C@@H]1C[C@@H]1[C@@H](O)C=O
Reaction energy: 6.7 kcal/mol

Reactant: C[C@@H]1C[C@@H]1/C(O)=C/OC=N
Product: C/C=C\C=C(\O)COC=N
Reaction energy: -8.1 kcal/mol

Reactant: C[C@@H]1C[C@@H]1/C(O)=C/OC=N
Product: C[C@@H]1C[C@@H]1C(=O)COC=N
Reaction energy: -12.0 kcal/mol

Reactant: C=N/N=C(/C)S.CNCC(=N)F
Product: C=NN(C(=C)S)C(N)(F)CNC
Reaction energy: -0.3 kcal/mol

Reactant: C=N/N=C(/C)S.CNCC(=N)F
Product: C=N/N=C(C)\N=C(/F)CNC.S
Reaction energy: 5.1 kcal/mol

Reactant: COOC=O.N=C1CC(=O)N1
Product: COOC(O)OC1=NC(=N)C1
Reaction energy: 15.6 kcal/mol

Reactant: C/C(O)=C/Cl.CC(C)[SiH2]N
Product: C/C(=C/Cl)O[SiH2]N.CCC
Reaction energy: -25.5 kcal/mol

Reactant: C/C(O)=C/Cl.CC(C)[SiH2]N
Product: CC(C)[Si@@H](N)[C@H](Cl)[C@H](C)O
Reaction energy: -27.6 kcal/mol

Reactant: C/C(O)=C/Cl.CC(C)[SiH2]N
Product: CC(=O)C[SiH](N)C(C)C.Cl
Reaction energy: -27.3 kcal/mol

Reactant: C/C(O)=C/Cl.CC(C)[SiH2]N
Product: CC(C)[SiH2]NC(C)(O)CCl
Reaction energy: -18.1 kcal/mol

Reactant: C/C(O)=C/Cl.CC(C)[SiH2]N
Product: CC(O)(CCl)C(C)(C)[SiH2]N
Reaction energy: -19.9 kcal/mol

Reactant: C/C(O)=C/Cl.CC(C)[SiH2]N
Product: C[C@@H](O)[C@H](Cl)C(C)(C)[SiH2]N
Reaction energy: -18.5 kcal/mol

Reactant: C=C1CC(P)(Cl)CN1C
Product: CN1C[C@@]2(Cl)C[C@]1(C)P2
Reaction energy: 5.3 kcal/mol

Reactant: C=C1CC(P)(Cl)CN1C
Product: C=C1CC(=P)CN1C.Cl
Reaction energy: 15.8 kcal/mol

Reactant: C=C1CC(P)(Cl)CN1C
Product: C=C1C=C(P)CN1C.Cl
Reaction energy: 12.0 kcal/mol

Reactant: C=C1CC(P)(Cl)CN1C
Product: C=C1CC(P)=CN1C.Cl
Reaction energy: 12.2 kcal/mol